Calculated reaction path (gas phase, electronic energies; from a machine-learned potential, ±0.8 kcal/mol)

C/N=C(OC)/C(=C\N)SNC → CNS/C(C=N)=C(/NC)OC ([1,5] hydrogen shift)

24
reactant, positions in Å
C 1.5 -1.8 2.3
N 0.5 -1.6 1.2
C 0.7 -0.8 0.3
O 1.9 -0.1 0.2
C 1.8 1.2 1.0
C -0.2 -0.6 -0.8
C -1.4 -1.3 -0.9
N -1.8 -2.2 -0.0
S 0.1 0.4 -2.2
N -0.3 2.0 -1.6
C -1.6 2.4 -1.9
H 1.1 -1.3 3.2
H 1.6 -2.8 2.5
H 2.5 -1.4 2.0
H 1.7 0.9 2.0
H 1.0 1.8 0.6
H 2.8 1.7 0.8
H -2.0 -1.2 -1.8
H -1.2 -2.4 0.8
H -2.6 -2.8 -0.2
H 0.4 2.6 -1.9
H -1.8 2.4 -3.0
H -1.8 3.4 -1.6
H -2.4 1.8 -1.5

24
transition state, 8.1 kcal/mol above the reactant
C 1.4 -1.9 2.2
N 0.5 -1.7 1.2
C 0.7 -0.8 0.2
O 1.9 -0.1 0.3
C 1.8 1.2 0.9
C -0.2 -0.6 -0.8
C -1.4 -1.3 -0.8
N -1.6 -2.2 0.1
S 0.1 0.5 -2.2
N -0.3 2.1 -1.6
C -1.7 2.5 -2.0
H 1.0 -1.5 3.2
H 1.4 -3.0 2.4
H 2.4 -1.6 2.0
H 1.6 1.0 2.0
H 1.0 1.8 0.5
H 2.8 1.6 0.8
H -2.1 -1.1 -1.7
H -0.7 -2.2 0.9
H -2.5 -2.7 -0.0
H 0.4 2.7 -1.9
H -1.8 2.5 -3.1
H -1.8 3.5 -1.6
H -2.4 1.8 -1.5

24
product, +2.5 kcal/mol relative to the reactant
C 1.5 -2.0 2.2
N 0.5 -1.7 1.2
C 0.7 -0.8 0.2
O 1.9 -0.1 0.2
C 1.9 1.1 0.9
C -0.2 -0.6 -0.8
C -1.4 -1.3 -0.8
N -1.8 -2.2 0.1
S 0.2 0.5 -2.1
N -0.4 2.1 -1.5
C -1.8 2.4 -2.0
H 1.2 -1.4 3.2
H 1.5 -3.0 2.4
H 2.5 -1.6 2.0
H 1.7 1.0 1.9
H 1.1 1.7 0.4
H 2.8 1.6 0.7
H -2.1 -1.0 -1.7
H -0.4 -2.2 1.1
H -2.7 -2.5 -0.2
H 0.3 2.8 -1.8
H -1.9 2.4 -3.1
H -2.0 3.4 -1.6
H -2.5 1.7 -1.5

Bond lengths, start to saddle to product (Å; atoms in order): N8-H19 1.02, 1.27, 1.78; N2-H19 1.92, 1.26, 1.03


C/C=C(C)/N=C(\N)C#CO → C/C=C(\C)NC(N)=C=C=O ([1,5] hydrogen shift)

20
reactant, positions in Å
C 1.1 -0.3 -2.9
C 0.8 -0.5 -1.5
C 0.6 0.5 -0.6
C 0.7 2.0 -0.8
N 0.4 0.2 0.8
C -0.7 -0.4 1.2
N -1.6 -1.0 0.3
C -0.9 -0.7 2.6
C -1.1 -0.9 3.7
O -1.3 -1.2 5.0
H 2.1 -0.8 -3.1
H 0.4 -0.8 -3.6
H 1.2 0.7 -3.2
H 0.7 -1.5 -1.1
H -0.2 2.4 -0.6
H 1.5 2.4 -0.2
H 1.0 2.2 -1.9
H -2.5 -1.1 0.7
H -1.6 -0.7 -0.6
H -0.7 -0.7 5.5

20
transition state, 28.2 kcal/mol above the reactant
C 1.6 -0.1 -2.3
C 0.8 -0.5 -1.1
C 0.4 0.3 -0.1
C 0.6 1.8 -0.0
N -0.3 -0.2 1.0
C -1.4 -0.8 0.9
N -2.1 -1.1 -0.2
C -2.0 -1.2 2.2
C -1.3 -0.9 3.2
O -0.3 -0.3 3.6
H 2.6 -0.6 -2.3
H 1.1 -0.5 -3.2
H 1.8 0.9 -2.4
H 0.6 -1.6 -0.9
H -0.3 2.3 -0.0
H 1.2 2.0 0.9
H 1.2 2.2 -0.9
H -3.0 -1.4 -0.2
H -1.7 -0.7 -1.1
H 0.1 -0.1 2.6

20
product, -26.4 kcal/mol relative to the reactant
C 1.2 -0.2 -2.6
C 0.7 -0.5 -1.2
C 0.5 0.4 -0.2
C 0.8 1.8 -0.2
N -0.0 -0.1 1.0
C -1.2 -0.8 1.2
N -1.8 -1.3 0.1
C -1.6 -1.1 2.5
C -1.3 -0.8 3.7
O -1.0 -0.7 4.8
H 2.2 -0.6 -2.8
H 0.6 -0.6 -3.4
H 1.3 0.9 -2.8
H 0.5 -1.5 -1.0
H -0.1 2.4 -0.2
H 1.4 2.1 0.6
H 1.4 2.1 -1.1
H -2.7 -1.6 0.3
H -1.6 -0.9 -0.8
H 0.3 0.4 1.8

Bond lengths, start to saddle to product (Å; atoms in order): O10-H20 0.96, 1.08, 3.44; N5-H20 4.94, 1.64, 1.01


CC1(C)N=C(CN)OC1(O)Cl → CC1(C)N=C(CN)OC1=O.Cl (loss of hydrogen chloride)

22
reactant, positions in Å
C -0.5 1.5 1.6
C -0.8 0.2 0.8
C -2.1 -0.4 1.1
N -0.7 0.6 -0.6
C 0.4 0.2 -1.1
C 1.0 0.4 -2.4
N 1.4 -0.9 -3.0
O 1.2 -0.4 -0.2
C 0.4 -0.7 1.0
O 1.1 -0.5 2.1
Cl -0.0 -2.5 0.8
H -0.6 1.3 2.7
H -1.3 2.2 1.3
H 0.4 1.9 1.4
H -2.4 -1.2 0.5
H -2.1 -0.7 2.2
H -2.9 0.4 1.0
H 0.2 0.9 -3.0
H 1.8 1.1 -2.3
H 1.7 -0.7 -3.9
H 2.1 -1.3 -2.4
H 1.8 -1.2 2.2

22
transition state, 24.4 kcal/mol above the reactant
C -0.6 1.7 1.6
C -0.7 0.4 0.8
C -1.9 -0.4 1.2
N -0.7 0.8 -0.6
C 0.4 0.4 -1.1
C 1.0 0.4 -2.4
N 1.0 -1.0 -2.9
O 1.3 -0.1 -0.1
C 0.6 -0.3 1.0
O 1.1 -0.6 2.1
Cl 0.4 -2.8 0.7
H -0.6 1.5 2.7
H -1.5 2.3 1.4
H 0.2 2.3 1.4
H -1.9 -1.3 0.5
H -1.8 -0.7 2.2
H -2.8 0.2 1.0
H 0.4 1.0 -3.1
H 2.0 0.8 -2.4
H 1.5 -1.1 -3.8
H 1.3 -1.6 -2.2
H 1.3 -1.6 1.9

22
product, -9.7 kcal/mol relative to the reactant
C -0.4 1.8 1.7
C -0.7 0.7 0.8
C -2.1 0.1 1.1
N -0.6 1.0 -0.6
C 0.3 0.3 -1.1
C 0.8 0.3 -2.5
N 0.7 -1.1 -3.0
O 0.9 -0.6 -0.2
C 0.3 -0.4 1.0
O 0.6 -1.1 2.0
Cl 2.7 -3.4 1.4
H -0.4 1.5 2.8
H -1.2 2.6 1.6
H 0.6 2.2 1.5
H -2.4 -0.7 0.4
H -2.2 -0.3 2.1
H -2.9 0.9 1.0
H 0.2 0.9 -3.1
H 1.8 0.7 -2.5
H 1.0 -1.1 -4.0
H 1.4 -1.7 -2.5
H 1.9 -2.5 1.7

Changing bonds at start, saddle and product (Å; atoms numbered as listed): C9-Cl11 1.81, 2.58, 3.86; O10-H22 0.96, 1.02, 1.92; Cl11-H22 2.60, 1.95, 1.29